Computed reactions, easiest found (electronic energies, gas phase; reactants and products apart; ±0.03 eV)

COCOC(=O)OC.[SiH4]
* COCOC(OC)O[SiH3], reaction energy -0.79 eV, Ea = 1.80 eV
* COC=O.COCO[SiH3], reaction energy -0.93 eV, Ea = 2.03 eV
* COC.COC(=O)O[SiH3], reaction energy -1.37 eV, Ea = 2.51 eV
* COCOC(O)([SiH3])OC, reaction energy 0.36 eV, Ea = 2.96 eV
* C.COC(=O)OCO[SiH3], reaction energy -1.81 eV, Ea = 3.05 eV
* C.COCOC(=O)O[SiH3], reaction energy -1.79 eV, Ea = 3.25 eV
* CO.COCOC(=O)[SiH3], reaction energy 0.33 eV, Ea = 3.32 eV
* COC(=O)[SiH3].COCO, reaction energy 0.13 eV, Ea = 3.36 eV

CC1(BO)CC1.NC(O)C=O
* CC1(B(O)OCC(N)O)CC1, reaction energy -2.18 eV, Ea = 0.82 eV
* N[C@H](O)[C@H](O)CC1(BO)CC1, reaction energy -0.61 eV, Ea = 3.45 eV